Substituent effects on [R]C(C)[NH3+], computed (gas phase, no zero-point energy; closed-shell steps only; lowest routes found; ±0.5 kcal/mol)

R = formyl: CC([NH3+])C=O → [NH3+]CCC=O

barrier, reaction energy (kcal/mol)
hydroxy: 54, 1
ethyl: 55, 4
methyl: 56, 4
allyl: 60, 5
fluoromethyl: 61, -2
oxiranyl: 62, -4
fluoro: 63, 2
cyanomethyl: 64, -4
cyano: 66, -8
formyl: 69, -5
trifluoromethyl: 70, -4